Calculated start, saddle point and product (electronic energies, gas phase; ±0.6 kcal/mol)

CC1=CC=C=C(Cl)C1 → C=C(C)/C=C\C#CCl (ring opening)

Start (Å)
C -0.242 1.819 0.844
C -0.232 0.496 0.147
C -1.128 0.151 -0.798
C -1.160 -1.259 -1.218
C 0.018 -1.894 -1.160
C 1.084 -1.501 -0.470
Cl 2.710 -1.753 -1.001
C 0.835 -0.495 0.613
H -0.298 1.678 1.925
H 0.677 2.371 0.643
H -1.087 2.427 0.531
H -1.903 0.842 -1.100
H -2.110 -1.752 -1.372
H 1.767 0.029 0.823
H 0.508 -0.935 1.562

Saddle point (Å), 32.6 kcal/mol above the start
C -0.648 1.511 1.259
C -0.095 0.640 0.161
C -0.948 0.316 -0.919
C -0.988 -0.959 -1.468
C 0.020 -1.883 -1.193
C 1.013 -1.871 -0.402
Cl 2.536 -2.562 -0.236
C 1.146 0.024 0.336
H -0.459 1.045 2.227
H -0.162 2.486 1.268
H -1.720 1.663 1.153
H -1.818 0.941 -1.079
H -1.904 -1.268 -1.952
H 1.841 0.027 -0.493
H 1.622 0.117 1.307

Product (Å), 0.2 kcal/mol from the start
C -0.827 1.669 1.323
C -0.146 0.834 0.276
C -1.044 0.058 -0.588
C -0.826 -1.156 -1.128
C 0.339 -1.951 -0.945
C 1.297 -2.677 -0.821
Cl 2.623 -3.616 -0.637
C 1.185 0.829 0.126
H -1.390 1.039 2.014
H -0.105 2.250 1.891
H -1.539 2.355 0.863
H -2.011 0.507 -0.786
H -1.600 -1.591 -1.747
H 1.664 0.252 -0.649
H 1.814 1.422 0.775

Bond lengths, start to saddle to product (Å; atoms in order): C6–C8 1.50, 2.04, 3.63